Computed reactions, easiest found (electronic energies, gas phase; reactants and products apart; closed-shell steps only)

From C=C/C(=N/C=O)C(N)=O
- C=C[C@]12N=CO[C@@]1(N)O2: activation energy 35.1 ± 0.6 kcal/mol   ΔE 25.8 ± 0.6 kcal/mol
- C=CC1(/N=C\O)NC1=O: activation energy 39.5 ± 0.7 kcal/mol   ΔE 36.6 ± 0.6 kcal/mol
- C=C/C(=N/C=O)C(=N)O: activation energy 47.6 ± 0.6 kcal/mol   ΔE 13.0 ± 0.6 kcal/mol
- C=CC1=NC(O)NC1=O: activation energy 48.1 ± 0.6 kcal/mol   ΔE -7.8 ± 0.6 kcal/mol
- C=Cc1[nH]c(=O)oc1N: activation energy 58.0 ± 0.6 kcal/mol   ΔE -10.6 ± 0.6 kcal/mol


From C/C=C1\C\C1=C/SCN
- C/C=C1\CC1C=S.C=N: activation energy 38.9 ± 0.6 kcal/mol   ΔE 14.1 ± 0.7 kcal/mol
- C/C=C1\C\C1=C/S.C=N: activation energy 50.6 ± 0.6 kcal/mol   ΔE 23.8 ± 0.6 kcal/mol


From C=C(O)OC(O)(Cl)CC
- CC(=O)O.CCC(=O)Cl: activation energy 21.7 ± 0.6 kcal/mol   ΔE -25.9 ± 0.6 kcal/mol  (loss of acetic acid)
- C=C(O)OC(=O)CC.Cl: activation energy 25.7 ± 0.6 kcal/mol   ΔE -2.1 ± 0.6 kcal/mol  (loss of hydrogen chloride)
- C=C(O)O/C(O)=C/C.Cl: activation energy 33.4 ± 0.6 kcal/mol   ΔE 20.2 ± 0.6 kcal/mol  (loss of hydrogen chloride)
- C/C=C(\O)Cl.CC(=O)O: activation energy 41.9 ± 0.7 kcal/mol   ΔE -6.5 ± 0.6 kcal/mol  (loss of acetic acid)
- C=C(O)O.CCC(=O)Cl: activation energy 42.2 ± 0.6 kcal/mol   ΔE 1.1 ± 0.6 kcal/mol


From C=C(N)PCF.NOC1CCS1
- C[C@](N)(NO[C@H]1CCS1)PCF: activation energy 45.7 ± 0.8 kcal/mol   ΔE -16.7 ± 0.8 kcal/mol  (addition)
- N=C(CCCC(S)ON)PCF: activation energy 56.3 ± 0.9 kcal/mol   ΔE -20.3 ± 0.8 kcal/mol


From CCC(CO)OCCl
- C/C=C/CO.OCCl: activation energy 68.4 ± 0.6 kcal/mol   ΔE 17.9 ± 0.6 kcal/mol
- CC/C=C\O.OCCl: activation energy 70.3 ± 0.6 kcal/mol   ΔE 15.1 ± 0.6 kcal/mol
- CC/C=C/O.OCCl: activation energy 72.4 ± 0.6 kcal/mol   ΔE 15.1 ± 0.6 kcal/mol
- C=C(CC)OCCl.O: activation energy 77.2 ± 0.6 kcal/mol   ΔE 11.4 ± 0.6 kcal/mol  (loss of water)
- COC(CO)CCCl: activation energy 79.3 ± 0.6 kcal/mol   ΔE 4.9 ± 0.6 kcal/mol
- CCC(=O)CO.CCl: activation energy 88.1 ± 0.6 kcal/mol   ΔE 0.9 ± 0.6 kcal/mol  (loss of chloromethane)
- CCCCO.O=CCl: activation energy 93.3 ± 2.1 kcal/mol   ΔE 4.4 ± 0.6 kcal/mol
- CCCC(O)OCCl: activation energy 105.0 ± 0.6 kcal/mol   ΔE -6.2 ± 0.6 kcal/mol
- C=O.CCCOCCl: activation energy 107.4 ± 0.6 kcal/mol   ΔE 21.2 ± 0.6 kcal/mol  (loss of formaldehyde)


From O=C1C[C@H]1[C@H](O)Br
- O=C(Br)C/C=C/O: activation energy 23.7 ± 0.5 kcal/mol   ΔE -30.2 ± 0.5 kcal/mol
- Br.O=CC1CC1=O: activation energy 24.9 ± 0.6 kcal/mol   ΔE 9.8 ± 0.5 kcal/mol  (loss of hydrogen bromide)
- O=C[C@@H]1C[C@]1(O)Br: activation energy 44.2 ± 0.5 kcal/mol   ΔE -11.0 ± 0.5 kcal/mol
- CC=C=O.O=CBr: activation energy 49.0 ± 0.5 kcal/mol   ΔE -8.0 ± 0.5 kcal/mol